Loss of ethylene, calculated (gas phase, no zero-point energy; products apart; closed-shell steps only; from a machine-learned potential, ±2 kJ/mol)

(reaction energy, barrier; kJ/mol)
CCOC=C=C=C(C)[SiH3] | C=C.CC([SiH3])=C=CC=O | 4 | 216
CCS/C=C(\C)PC | C=C.CPC(C)C=S | 116 | 217
C=C(O)C(=C)NCC | C=C.C=C(O)C(C)=N | 51 | 243
C=CC(CC)CON | C/C=C/CON.C=C | 105 | 249
C=C(N=O)NCC | C=C.CC(=N)N=O | 93 | 265
C=CC(Cl)(CC)OC(=O)Cl | C/C=C(/Cl)OC(=O)Cl.C=C | 118 | 270
CCC(N)/C=N\CCN | C=C.N/C=C\NCCN | 106 | 276
CCC1COC=C1C=N | C=C.N=CC1=CCOC1 | 138 | 291
CCNC/N=N/C | C/N=N/CN.C=C | 84 | 310
CCSC(=O)CCO | C=C.O=C(S)CCO | 116 | 327